Computed reactions and their energies (gas phase, no zero-point energy; from a machine-learned potential, ±3 kJ/mol)

NNC1=C=C(N)C[C@H](O)[C@@H]1F

| product | reaction energy (kJ/mol) |
|---|---|
| N=C1C=C(NN)[C@@H](F)[C@@H](O)C1 | -147 |
| NNC1=CC(=[NH2+])C[C@H]([O-])[C@@H]1F | -2 |
| CC(N)=C=C(NN)C(F)C=O | +10 |